Computed reactant, transition state and product (gas phase, electronic energies; ±3 kJ/mol)

C[C@H]1N(C)[C@@]1(C)NC(=O)O → CC1[NH+](C)C1(C)/N=C(\[O-])O ([1,3] hydrogen shift)

Start (Å)
C 1.5 1.6 0.4
C 0.1 1.2 -0.1
N 0.0 0.4 -1.3
C -1.0 0.8 -2.2
C -0.3 -0.3 -0.1
C -1.8 -0.6 0.2
N 0.6 -1.3 0.2
C 1.0 -1.6 1.5
O 0.5 -1.1 2.5
O 2.0 -2.4 1.5
H 1.8 2.5 -0.1
H 2.2 0.8 0.2
H 1.5 1.8 1.5
H -0.7 1.9 0.1
H -1.4 -0.1 -2.8
H -1.9 1.3 -1.7
H -0.6 1.6 -2.9
H -1.8 -0.9 1.3
H -2.4 0.2 0.1
H -2.1 -1.5 -0.4
H 1.2 -1.6 -0.6
H 2.2 -2.6 2.4

Saddle point (Å), 177 kJ/mol above the start
C 1.4 1.5 0.5
C 0.1 1.1 0.0
N 0.0 0.3 -1.2
C -0.9 0.7 -2.3
C -0.5 -0.3 0.1
C -1.9 -0.6 0.4
N 0.5 -1.3 0.1
C 1.0 -1.6 1.3
O 0.6 -1.2 2.4
O 2.1 -2.4 1.3
H 1.8 2.3 -0.0
H 2.1 0.7 0.5
H 1.3 1.8 1.6
H -0.7 1.9 0.1
H -1.1 -0.2 -2.9
H -1.8 1.1 -1.9
H -0.4 1.4 -3.0
H -2.0 -0.8 1.4
H -2.5 0.3 0.2
H -2.2 -1.5 -0.2
H 0.8 -0.6 -1.0
H 2.4 -2.6 2.2

Product (Å), 112 kJ/mol from the start
C 1.5 1.4 0.5
C 0.2 1.0 0.0
N 0.0 0.3 -1.3
C -1.0 0.8 -2.3
C -0.3 -0.4 0.0
C -1.8 -0.7 0.3
N 0.6 -1.4 0.2
C 0.9 -1.6 1.5
O 0.5 -0.9 2.4
O 1.9 -2.6 1.7
H 1.9 2.3 -0.1
H 2.2 0.6 0.4
H 1.5 1.7 1.5
H -0.6 1.8 0.2
H -1.2 -0.1 -2.9
H -1.8 1.2 -1.8
H -0.5 1.5 -2.9
H -1.8 -0.9 1.3
H -2.4 0.2 0.1
H -2.1 -1.5 -0.3
H 0.9 -0.1 -1.6
H 2.0 -2.5 2.6

Bond lengths, start to saddle to product (Å; atoms in order): N7–H21 1.00, 1.39, 2.28; N3–H21 2.46, 1.25, 1.01